[SiH3]Cl with 30 partners: lowest calculated barriers found (gas phase, electronic energies; reactants and products apart; closed-shell steps only; from a machine-learned potential)

- silane → Cl.[SiH3][SiH3] (barrier 59.5 ± 0.2 kcal/mol, reaction energy 21.8 ± 0.3 kcal/mol)
- phosphine → Cl.[SiH3]P (barrier 60.2 ± 0.2 kcal/mol, reaction energy 17.5 ± 0.2 kcal/mol)
- hydroxyborane → [BH3-][OH+][SiH2]Cl (barrier 10.8 ± 0.3 kcal/mol, reaction energy -1.3 ± 0.3 kcal/mol)
- pyridine → Cl[SiH2]C1C=CCN=C1 (barrier 41.0 ± 0.6 kcal/mol, reaction energy 0.2 ± 0.6 kcal/mol)
- diazomethane → C[SiH2]Cl.N#N (barrier 19.1 ± 0.4 kcal/mol, reaction energy -83.1 ± 0.3 kcal/mol)
- hydrogen fluoride → Cl.F[SiH3] (barrier 28.2 ± 0.2 kcal/mol, reaction energy -8.4 ± 0.2 kcal/mol)
- formaldehyde oxide → COO[SiH2]Cl (barrier -4.1 ± 0.4 kcal/mol, reaction energy -82.3 ± 0.4 kcal/mol)
- boron trifluoride → FBF.F[SiH2]Cl (barrier 24.7 ± 0.4 kcal/mol, reaction energy -1.8 ± 0.4 kcal/mol)
- trimethylamine → CN(C)CCl.[SiH4] (barrier 56.9 ± 0.4 kcal/mol, reaction energy 29.6 ± 0.4 kcal/mol)
- N,N-dimethylvinylamine → C[CH-][N+](C)(C)[SiH2]Cl (barrier 37.9 ± 0.5 kcal/mol, reaction energy 28.5 ± 0.5 kcal/mol)
- formonitrile oxide → C=NO[SiH2]Cl (barrier 17.6 ± 0.4 kcal/mol, reaction energy -60.8 ± 0.4 kcal/mol)
- pyrrole → Cl.[SiH3]n1cccc1 (barrier 29.4 ± 0.5 kcal/mol, reaction energy 11.1 ± 0.5 kcal/mol)
- hydrazoic acid → N=NN[SiH2]Cl (barrier 23.8 ± 0.4 kcal/mol, reaction energy -31.4 ± 0.3 kcal/mol)
- phenol → O[C@@H]1C=C[C@@H]([SiH2]Cl)C=C1 (barrier 44.8 ± 0.6 kcal/mol, reaction energy 4.6 ± 0.7 kcal/mol)
- cyclopentadiene → Cl[SiH2]C1C=CCC1 (barrier 25.1 ± 0.6 kcal/mol, reaction energy -27.9 ± 0.5 kcal/mol)
- hydrogen chloride → Cl[SiH2]Cl.[H][H] (barrier 33.5 ± 0.3 kcal/mol, reaction energy -19.3 ± 0.2 kcal/mol)
- ozone → [SiH3]OOOCl (barrier 30.9 ± 0.6 kcal/mol, reaction energy 0.1 ± 0.3 kcal/mol)
- hydroxylamine → Cl.ON[SiH3] (barrier 18.1 ± 0.3 kcal/mol, reaction energy 15.1 ± 0.3 kcal/mol)
- methanethiol → CS[SiH3].Cl (barrier 29.2 ± 0.3 kcal/mol, reaction energy 8.9 ± 0.3 kcal/mol)
- methylborane → CBCl.[SiH4] (barrier 13.6 ± 0.3 kcal/mol, reaction energy -3.4 ± 0.3 kcal/mol)
- hydrogen bromide → Cl[SiH2]Br.[H][H] (barrier 31.7 ± 0.2 kcal/mol, reaction energy -18.4 ± 0.2 kcal/mol)
- acetic acid → CC=O.O[SiH2]Cl (barrier 39.9 ± 0.4 kcal/mol, reaction energy -17.1 ± 0.4 kcal/mol)
- methyl hydroperoxide → COO[SiH3].Cl (barrier 22.7 ± 0.4 kcal/mol, reaction energy 2.1 ± 0.3 kcal/mol)
- hydrazine → NN[SiH2]Cl.[H][H] (barrier 32.4 ± 0.3 kcal/mol, reaction energy -11.2 ± 0.3 kcal/mol)
- ammonia → N[SiH2]Cl.[H][H] (barrier 47.0 ± 0.2 kcal/mol, reaction energy -11.2 ± 0.2 kcal/mol)
- isoprene → C/C=C(/C)C[SiH2]Cl (barrier 29.8 ± 0.5 kcal/mol, reaction energy -31.8 ± 0.5 kcal/mol)
- vinyl alcohol → OC(Cl)C[SiH3] (barrier 36.7 ± 0.4 kcal/mol, reaction energy 3.6 ± 0.3 kcal/mol)
- hydrogen peroxide → Cl.OO[SiH3] (barrier 22.6 ± 0.3 kcal/mol, reaction energy 3.4 ± 0.3 kcal/mol)
- phosphaethene → PC[SiH2]Cl (barrier 25.2 ± 0.3 kcal/mol, reaction energy -36.7 ± 0.3 kcal/mol)
- borane → BCl.[SiH4] (barrier 10.8 ± 0.2 kcal/mol, reaction energy -2.3 ± 0.2 kcal/mol)